Calculated reactions, lowest barriers found (electronic energies, gas phase; reactants and products apart; closed-shell steps only; from a machine-learned potential)

Reactions of C=C1OCNSC1(C)CN
- C=NSC(C)(CN)C(C)=O: barrier 42.2 ± 0.7 kcal/mol   ΔE = -2.9 ± 0.7 kcal/mol
- CC1(CN)SNCCC1=O: barrier 51.8 ± 0.7 kcal/mol   ΔE = -15.8 ± 0.7 kcal/mol  ([1,3] shift of a group)
- C=N.CC1=C(C)SNCO1: barrier 54.2 ± 0.7 kcal/mol   ΔE = 19.1 ± 0.7 kcal/mol
- C=NSC(C)(CN)C(=C)O: barrier 55.8 ± 0.7 kcal/mol   ΔE = 6.7 ± 0.7 kcal/mol
- C=C(OC=N)C(C)(S)CN: barrier 71.4 ± 2.1 kcal/mol   ΔE = 0.9 ± 0.7 kcal/mol
- C=C1OCNSC1C.C=N: barrier 110.3 ± 0.8 kcal/mol   ΔE = 26.7 ± 0.7 kcal/mol

Reactions of C[C@H]1O[C@@H](N)NCS1
- CC=O.N/C=[NH+]\C[S-]: barrier 29.8 ± 0.6 kcal/mol   ΔE = 32.3 ± 0.6 kcal/mol  (retro-[4+2] cycloaddition)
- CC(O)SCNC=N: barrier 34.9 ± 0.6 kcal/mol   ΔE = -0.3 ± 0.6 kcal/mol
- C=N[C@H](N)O[C@H](C)S: barrier 54.0 ± 0.6 kcal/mol   ΔE = 19.1 ± 0.6 kcal/mol

Reactions of O=NC#COC(F)(S)S
- FC(=S)S.O=C=CN=O: barrier 14.1 ± 0.6 kcal/mol   ΔE = -38.5 ± 0.6 kcal/mol
- F.O=NC#COC(=S)S: barrier 42.7 ± 0.7 kcal/mol   ΔE = 1.0 ± 0.6 kcal/mol  (loss of hydrogen fluoride)

Reactions of C/C=N/CC(C)(O)C#N
- C=NCC.CC(=O)C#N: barrier 56.9 ± 0.6 kcal/mol   ΔE = 24.7 ± 0.6 kcal/mol
- C=C(O)C#N.C=NCC: barrier 64.0 ± 0.6 kcal/mol   ΔE = 32.7 ± 0.6 kcal/mol
- C=CNCC(C)(O)C#N: barrier 72.8 ± 0.6 kcal/mol   ΔE = 6.5 ± 0.6 kcal/mol  ([1,3] hydrogen shift)
- C=C(C#N)C/N=C/C.O: barrier 75.0 ± 0.6 kcal/mol   ΔE = 16.5 ± 0.6 kcal/mol  (loss of water)
- C/C=N/[C@H]1O[C@@]1(C)C#N.[H][H]: barrier 92.4 ± 0.6 kcal/mol   ΔE = 45.8 ± 0.6 kcal/mol  (loss of hydrogen)
- C/C=N/C.CC(=O)C#N: barrier 97.7 ± 0.6 kcal/mol   ΔE = 20.7 ± 0.6 kcal/mol

Reactions of CC(=N)Cl.N[Si@@H]1[C@H]2C[C@H]21
- C[C@]1(Cl)N[Si@@H](N)[C@@H]2C[C@@H]21: barrier 19.5 ± 0.7 kcal/mol   ΔE = -74.9 ± 0.6 kcal/mol
- C[C@H](Cl)N[Si@@]1(N)[C@H]2C[C@H]21: barrier 29.7 ± 0.7 kcal/mol   ΔE = -40.5 ± 0.6 kcal/mol  (addition)
- N=C(Cl)C[SiH](N)C1CC1: barrier 42.6 ± 0.6 kcal/mol   ΔE = -44.6 ± 0.6 kcal/mol

Reactions of ClC[C@]1(Cl)C[C@@]12CO2
- CC1(/C(Cl)=C/Cl)CO1: barrier 59.5 ± 2.1 kcal/mol   ΔE = -18.9 ± 0.6 kcal/mol
- O=C[C@@H]1C[C@@]1(Cl)CCl: barrier 59.7 ± 2.1 kcal/mol   ΔE = -31.6 ± 0.6 kcal/mol
- Cl.Cl/C=C1\CC12CO2: barrier 70.4 ± 0.6 kcal/mol   ΔE = 28.5 ± 0.6 kcal/mol  (loss of hydrogen chloride)
- OCC1=CC1(Cl)CCl: barrier 75.2 ± 0.6 kcal/mol   ΔE = -2.0 ± 0.6 kcal/mol
- Cl.ClCC1=CC12CO2: barrier 75.2 ± 0.6 kcal/mol   ΔE = 36.9 ± 0.6 kcal/mol  (loss of hydrogen chloride)